Lowest calculated barriers found (gas phase, electronic energies; products apart)

# CC1(Cl)CCOC1=N

| product | barrier (kcal/mol) | reaction energy (kcal/mol) | kind |
|---|---|---|---|
| C=C1CCOC1=N.Cl | 53 ± 1 | 20 ± 1 | loss of hydrogen chloride |
| C=C1CCOC1(N)Cl | 63 ± 1 | 12 ± 1 |  |
| C[C@@H]1C(=N)OC[C@@H]1Cl | 70 ± 1 | 1 ± 1 |  |
| CC(Cl)(C#N)CCO | 71 ± 1 | 9 ± 1 |  |
| C=CC(C)(Cl)C(=N)O | 87 ± 1 | 11 ± 1 |  |
| CC(Cl)(C=N)CC=O | 92 ± 1 | 14 ± 1 |  |
| CC(Cl)CCOC#N | 102 ± 1 | 20 ± 1 |  |


# COC(N)(O)CP(C)C

| product | barrier (kcal/mol) | reaction energy (kcal/mol) | kind |
|---|---|---|---|
| CO.CP(C)CC(N)=O | 37 ± 1 | -1 ± 1 | loss of methanol |
| CO.CP(C)CC(=N)O | 50 ± 1 | 10 ± 1 | loss of methanol |
| COC(=N)CP(C)C.O | 51 ± 1 | 6 ± 1 | loss of water |


# CC1=COC[C@@H]2[C@H]1[C@]2(N)C#N

| product | barrier (kcal/mol) | reaction energy (kcal/mol) | kind |
|---|---|---|---|
| C=CC(N)(C#N)/C=C(/C)C=O | 44 ± 1 | 4 ± 1 |  |
| CC1=COCC(C(=N)C#N)C1 | 57 ± 1 | -9 ± 1 |  |
| CC1=COCCC1C(=N)C#N | 67 ± 2 | -10 ± 1 |  |
| CC1=COCC/C1=C(\N)C#N | 84 ± 2 | -14 ± 1 |  |


# CC1(CC=C=S)NC1=O

| product | barrier (kcal/mol) | reaction energy (kcal/mol) | kind |
|---|---|---|---|
| CC(=N)CC=C=S.[C-]#[O+] | 32 ± 1 | -16 ± 1 | retro-[2+1] cycloaddition |
| CC12CCC(=S)OC1=N2 | 47 ± 1 | 7 ± 1 |  |
| CC12CC[C]SOC1=N2 | 48 ± 1 | 29 ± 1 |  |
| CC(CC=C=S)N=C=O | 49 ± 1 | -33 ± 1 |  |
| C=CC=S.CC1=NC1=O | 56 ± 1 | 20 ± 1 |  |
| CC(=N)C(=O)CC=C=S | 58 ± 1 | -20 ± 1 |  |
| CC1(CC=C=S)N=C1O | 70 ± 1 | 9 ± 1 | [1,3] hydrogen shift |


# CCC(CO)/C(Br)=C/S

| product | barrier (kcal/mol) | reaction energy (kcal/mol) | kind |
|---|---|---|---|
| C=O.CC/C=C(/Br)CS | 50 ± 1 | 24 ± 1 | loss of formaldehyde |
| Br.CCC(=C=CS)CO | 67 ± 1 | 34 ± 1 | loss of hydrogen bromide |
| CC[C@@H]1CO[C@H](S)[C@H]1Br | 74 ± 1 | -7 ± 1 |  |
| C=C(CC)/C(Br)=C/S.O | 74 ± 1 | 11 ± 1 | loss of water |
| CC[C@@H]1CO[C@@H](S)[C@@H]1Br | 75 ± 1 | -7 ± 1 |  |
| CC[C@@H]1CO[C@]1(Br)CS | 76 ± 1 | 8 ± 1 |  |
| CC[C@@H]1C[C@]1(Br)[C@@H](O)S | 88 ± 1 | 8 ± 1 |  |
| C=O.CCC/C(Br)=C/S | 94 ± 1 | 21 ± 1 | loss of formaldehyde |


# C=C[C@@]1([C@@H](N)N=C)C[C@@H](F)O1

| product | barrier (kcal/mol) | reaction energy (kcal/mol) | kind |
|---|---|---|---|
| N/C=N/CC/C=C1/CC(F)O1 | 34 ± 1 | -10 ± 1 | [3,3] sigmatropic shift |
| C/C=C1/CC(F)O1.C=NC=N | 52 ± 1 | 18 ± 1 |  |
| C=CC(=C)C(N)N=C.O=CF | 60 ± 2 | 4 ± 1 | retro-[2+2] cycloaddition |
| C=CC(=O)C(N)N=C.C=CF | 71 ± 1 | 15 ± 1 | retro-[2+2] cycloaddition |
| NC1=NCCC[C@]12C[C@@H](F)O2 | 83 ± 2 | -34 ± 1 |  |


# COC(O)(CCl)CCC#N

| product | barrier (kcal/mol) | reaction energy (kcal/mol) | kind |
|---|---|---|---|
| CO.N#CCCC(=O)CCl | 49 ± 1 | 15 ± 1 | loss of methanol |
| COC1(CCl)CCC(=N)O1 | 65 ± 1 | -1 ± 1 |  |
| CO.N#CC/C=C(/O)CCl | 72 ± 1 | 27 ± 1 | loss of methanol |
| CO/C(=C\Cl)CCC#N.O | 74 ± 1 | 24 ± 1 | loss of water |
| CCC#N.COC(=O)CCl | 85 ± 1 | 2 ± 1 |  |
| CCl.COC(=O)CCC#N | 87 ± 1 | -1 ± 1 | loss of chloromethane |


# CCN1N2CCC12F

| product | barrier (kcal/mol) | reaction energy (kcal/mol) | kind |
|---|---|---|---|
| CC[N+]1=NCC[C-]1F | 34 ± 1 | -6 ± 1 | ring opening |
| C/C=N/C1(F)CCN1 | 48 ± 1 | -38 ± 1 |  |
| C/C=N\C1(F)CCN1 | 54 ± 1 | -33 ± 1 |  |
| CCNC1(F)CC=N1 | 57 ± 2 | -32 ± 1 |  |
| CC/N=C1/CCN1F | 61 ± 2 | 11 ± 1 |  |
| CC=N.FC1=NCC1 | 63 ± 1 | -15 ± 1 |  |
| CCNN1CC=C1F | 75 ± 1 | 5 ± 1 |  |